Loss of propene: 8 computed examples (electronic energies, gas phase; products apart; closed-shell steps only; from a machine-learned potential)

(barrier, reaction energy; kcal/mol)
C=CCOC=S>>C=CC.O=C=S  43 ± 1  -24 ± 1
CC(C)C(N)C(=S)S>>C=CC.NC=C(S)S  48 ± 1  29 ± 1
CC(C)C/C=C/CC=O>>C=CC.C=CCCC=O  63 ± 1  26 ± 1
CC(C)ON>>C=CC.NO  67 ± 1  20 ± 1
C=C(C)C(C)(O)C(=C)P>>C=C(P)C(C)=O.C=CC  87 ± 1  9 ± 1
C#Cc1cccnc1C(C)C>>C#Cc1cccnc1.C=CC  93 ± 2  29 ± 1
C=C(C)C(C)(C)NS>>C=CC.CC(C)=NS  98 ± 1  13 ± 1
CC(C)[C@@]1(C)CO[C@](C)(Cl)O1>>C=CC.C[C@@H]1CO[C@](C)(Cl)O1  112 ± 1  28 ± 1